Calculated reaction energies (gas phase, no zero-point energy; reactants and products apart; closed-shell steps only)

reaction, reaction energy (kJ/mol)
CO/C(NC1C=CC1)=C(/C)F -> C=C/C=C/N/C(OC)=C(\C)F | -62 ± 3
CO/C(NC1C=CC1)=C(/C)F -> COC(=N)[C@](C)(F)[C@@H]1C=CC1 | -111 ± 3
CO/C(NC1C=CC1)=C(/C)F -> C=C/C=C\N/C(OC)=C(\C)F | -62 ± 3
CO/C(NC1C=CC1)=C(/C)F -> C=CC/C=N/C(OC)=C(\C)F | -69 ± 3
CC1(OC=O)CP1 -> C=C(C)POC=O | -56 ± 2
CC1(OC=O)CP1 -> CC1=CP1.O=CO | 116 ± 2
CC1(OC=O)CP1 -> C=C1CP1.O=CO | 99 ± 2
CC1(OC=O)CP1 -> C=[PH]=C(C)OC=O | 186 ± 2
CC1(OC=O)CP1 -> CC1=PC1.O=CO | 87 ± 2
CC1(OC=O)CP1 -> CC(=O)PCC=O | -18 ± 2
C/C=C1/N=CCN1C -> C/C=C1/[N-]CC=[N+]1C | 172 ± 2
C/C=C1/N=CCN1C -> C=[N+]1CC[N-]/C1=C/C | 205 ± 9
C/C=C1/N=CCN1C -> CCc1nccn1C | -113 ± 2
C/C=C1/N=CCN1C -> C/C=C1/N[C]CN1C | 135 ± 2
C/C=C1/N=CCN1C -> C/C=C\CN(C)C#N | 21 ± 2
C=C1OC=C1C.CC(C)C(=N)O -> C=C1O[C@H](OC(=N)C(C)C)[C@H]1C | -119 ± 4
C=C1OC=C1C.CC(C)C(=N)O -> CC1=C2CN[C@](O)(C(C)C)[C@@H]1O2 | 69 ± 4
C=C1OC=C1C.CC(C)C(=N)O -> CC1=C(C)C(OC(=N)C(C)C)O1 | -97 ± 4
C/C=C(Cl)/N=C(/C)NCC -> CC/N=C(C)/N=C(/Cl)CC | 5 ± 3
C/C=C(Cl)/N=C(/C)NCC -> C=C(NCC)N/C(Cl)=C/C | 53 ± 3
C/C=C(Cl)/N=C(/C)NCC -> C[C@H]1N=C(Cl)[C@H](C)[C@@H](C)N1 | -52 ± 3
C#CCCN(C)O -> C=C1CCN(C)O1 | -109 ± 2
C#CCCN(C)O -> C#CC/C=N/C.O | -97 ± 2
C#CCCN(C)O -> C#CCCN=C.O | -86 ± 2
N#C[C@]1(O)N=NC[C@H]1Cl -> N#C[C@]1(O)C[C@H]1Cl.N#N | -119 ± 3
N#C[C@]1(O)N=NC[C@H]1Cl -> N#CC(=O)C(Cl)CN=N | 46 ± 3
N#C[C@]1(O)N=NC[C@H]1Cl -> OC1=NN=CC1Cl.[C-]#[NH+] | 113 ± 3
N#C[C@]1(O)N=NC[C@H]1Cl -> Cl.N#CC1(O)C=CN=N1 | 77 ± 3
N#C[C@]1(O)N=NC[C@H]1Cl -> O=C1N=NCC1Cl.[C-]#[NH+] | 117 ± 3
N#C[C@]1(O)N=NC[C@H]1Cl -> N#CC1=NN=CC1Cl.O | 41 ± 3
N=C(Cl)/C=C(/S)SSN -> Cl.N#C/C=C(/S)SSN | 11 ± 3
N=C(Cl)/C=C(/S)SSN -> N=C(Cl)CC1(S)SS1=N | 92 ± 3
N=C(Cl)/C=C(/S)SSN -> Cl.N=C=CC(=S)SSN | 63 ± 3
N=C(Cl)/C=C(/S)SSN -> NSN/C(Cl)=C\C(=S)S | 7 ± 3
N=C(Cl)/C=C(/S)SSN -> NSSC1(S)C=C(Cl)N1 | 84 ± 3
C=C1S[C@H](C)[C@]1(C)[C@@H](C)CC -> C=C[C@@](C)(C(=C)S)[C@@H](C)CC | 36 ± 3
C=C1S[C@H](C)[C@]1(C)[C@@H](C)CC -> CC[C@H](C)[C@]1(C)CC(=S)[C@@H]1C | 6 ± 3
C=C1S[C@H](C)[C@]1(C)[C@@H](C)CC -> C=C(SCC)/C(C)=C(/C)CC | 7 ± 3
C[C@H]1OC2=N[C@H]1NC2 -> C[C@@H]1[C@@H]2NCC(=O)N21 | -285 ± 2
C[C@H]1OC2=N[C@H]1NC2 -> C[C@H]1OC2=CN[C@@H]1N2 | -12 ± 2
CCC1(CC)S/C1=C(/C)[SiH3] -> C=C([SiH3])C(=S)C(CC)CC | -4 ± 3
NC#CS[C@H](O)[C@@H](O)S -> NC=C=S.O=CC(O)S | 27 ± 3
NC#CS[C@H](O)[C@@H](O)S -> N[C@@H]1[C]S[C@H](O)[C@@H](O)S1 | 67 ± 3
NC#CS[C@H](O)[C@@H](O)S -> NC#CSC(O)C=S.O | 52 ± 3
NC#CS[C@H](O)[C@@H](O)S -> NC=C=S.O/C=C(\O)S | 49 ± 3
NC#CS[C@H](O)[C@@H](O)S -> NC#CS.O=CC(O)S | 66 ± 3
NC#CS[C@H](O)[C@@H](O)S -> NC#CSC(O)C=O.S | 47 ± 3